[1,4] hydrogen shift, calculated (gas phase, electronic energies; closed-shell steps only)

(barrier, reaction energy; kcal/mol)
C/C=C(NC)\C(N)=C(/C)P>>C/C=C(/[N-]C)C(=[NH2+])C(C)P  52 ± 1  42 ± 2
COC(=O)N(C)/C=C(/C)O>>C=[N+]([CH-]C(C)O)C(=O)OC  68 ± 1  47 ± 1
NN1COC1=C=S>>N[N+]1=CO/C1=C/[S-]  60 ± 2  -3 ± 2
CC/C=N/C(N)(N)C(F)S>>CC/C=[NH+]/C(N)(N)C(F)[S-]  14 ± 1  13 ± 1
C=C=C(NCNC)N(C)S>>C=C/C(NCNC)=[N+](/C)[S-]  15 ± 1  -23 ± 1
C/C=C(NC)\C(N)=C(/C)P>>CCC(=[NH+]/C)/C([NH-])=C(\C)P  51 ± 1  35 ± 1
NC(=C=C1CN1)SS>>NC(/C=C1\CN1)=S=S  14 ± 1  -28 ± 1
NNC([SiH3])=C=O>>N=[NH+]/C([SiH3])=C/[O-]  37 ± 1  3 ± 1
O=NC#CC(=O)C12CN1C2>>[O-]N=C=C=C(O)C12C=[N+]1C2  69 ± 2  50 ± 2
CCC#CN(O)C(C)=O>>CCC=C=[N+]([O-])C(C)=O  61 ± 1  14 ± 1
CC(O)=C=C=NC#CNS>>CC(O)=C=C=NC=C=[NH+][S-]  40 ± 1  3 ± 1
C[C@H](N)[C@@H]1C(=C=O)[C@H]1C>>CC(=[NH2+])[C@@H]1/C(=C/[O-])[C@H]1C  59 ± 1  27 ± 1